Computed reactions, easiest found (gas phase, electronic energies; reactants and products apart; closed-shell steps only; machine-learned potential)

{"reactant": "C=C(CCl)[C@@]1(C)C[C@H]1[SiH3]", "reactions_kcal_mol": [{"product": "C/C(CCl)=C(/C)CC=[SiH2]", "barrier": 39.3, "reaction_energy": 13.5, "error": 0.6}]}

---

{"reactant": "C=C1C[C@@H]2C=C[C@]2(C)O1", "reactions_kcal_mol": [{"product": "CC1=C[C@H]2CC(=O)C[C@@H]12", "barrier": 35.2, "reaction_energy": -18.0, "error": 0.4, "type": "[3,3] sigmatropic shift"}, {"product": "C=C1C=CC1CC(C)=O", "barrier": 60.3, "reaction_energy": 1.6, "error": 0.5}, {"product": "C=C=C[C@@H]1C=C[C@]1(C)O", "barrier": 86.6, "reaction_energy": 26.3, "error": 0.4}]}

---

{"reactant": "CN[C@@]1(SC)O[C@@H]1S", "reactions_kcal_mol": [{"product": "C/N=C(\\SC)C(O)S", "barrier": 21.8, "reaction_energy": -19.6, "error": 0.6}, {"product": "CNC(O)(C=S)SC", "barrier": 41.4, "reaction_energy": -15.2, "error": 0.6}]}

---

{"reactant": "CC(C)(C)/C=C/C=[O+]/[B-](F)(F)F", "reactions_kcal_mol": [{"product": "CC1(C)CC1/C=C\\[OH+][B-](F)(F)F", "barrier": 44.6, "reaction_energy": 18.4, "error": 0.8}, {"product": "CC(C)(C)[C@@H]1[C@H]2[C@@H]1[O+]2[B-](F)(F)F", "barrier": 71.8, "reaction_energy": 58.2, "error": 0.8}]}

---

{"reactant": "ONCC1CC1.S=C=NCCCl", "reactions_kcal_mol": [{"product": "S=C(NCCCl)ONCC1CC1", "barrier": 33.9, "reaction_energy": -22.4, "error": 0.8, "type": "addition"}]}

---

{"reactant": "CC/C=C(/Cl)Br", "reactions_kcal_mol": [{"product": "CCC#CBr.Cl", "barrier": 77.5, "reaction_energy": 32.7, "error": 0.5, "type": "loss of hydrogen chloride"}]}